Calculated reactions, lowest barriers found (gas phase, electronic energies; products apart; closed-shell steps only; machine-learned potential)

product, reaction energy, barrier (kcal/mol)

Start: CC1(C)NBOCN1
C=NC(C)(C)NBO	11.1 ± 0.6	55.4 ± 0.6
CC1(C)N[BH2-]OC=[NH+]1	32.3 ± 0.6	58.9 ± 0.6  (hydrogen shift)
CC(C)=NCOBN	11.6 ± 0.6	61.7 ± 0.6
CC(C)=NBOCN	22.5 ± 0.6	70.9 ± 0.6
C=C(C)NBOCN	14.1 ± 0.6	80.4 ± 0.6
C=C(C)NCOBN	12.7 ± 0.6	88.9 ± 0.6
C.CC1=NBOCN1	23.2 ± 0.6	93.4 ± 0.6  (loss of methane)
CC1(C)N=COBN1.[H][H]	23.8 ± 0.6	105.3 ± 2.1  (loss of hydrogen)
Start: C/C=C/[C@@]1(O)O[C@H](O)[C@H](C)S1
C/C=C/C(=O)O[C@H](O)[C@H](C)S	-8.3 ± 0.8	32.8 ± 0.8
C/C=C/C(O)(O)SC(C)C=O	8.5 ± 0.8	47.6 ± 0.8
C=CC.C[C@@H]1SC(=O)O[C@@H]1O	0.7 ± 0.8	78.0 ± 0.8  (loss of propene)
C/C=C/C(O)(OC=O)SCC	2.5 ± 0.8	93.5 ± 0.8
Start: CC(C)=C(C)C(C)(C)C(N)O
CC(C)=C(C)C(C)(C)C=O.N	6.5 ± 0.8	41.9 ± 0.8  (loss of ammonia)
CC(C)=C(C)C(C)C.NC=O	-4.4 ± 0.8	45.4 ± 0.8
CC(C)=C(C)C(C)C.N=CO	6.3 ± 0.8	95.0 ± 0.8
Start: CN1CSC2=CC2N1C
CN1C=C[C]SCN1C	-2.3 ± 0.7	21.9 ± 0.6  (ring opening)
C=NN(C)CSC1C=C1	6.7 ± 0.6	71.1 ± 0.6
C=NCSC1=CC1NC	-11.3 ± 0.6	85.9 ± 0.6